Lowest calculated barriers found (gas phase, no zero-point energy; products apart; closed-shell steps only; from a machine-learned potential)

O=C=C=C=C(O)CO

| product | reaction energy (kJ/mol) | barrier (kJ/mol) | kind |
|---|---|---|---|
| O=C1C=C1C(=O)CO | -36 ± 1 | 188 ± 8 |  |
| O=CC#CC(=O)CO | -63 ± 1 | 200 ± 2 | [1,5] hydrogen shift |
| O=C=C=CC1(O)CO1 | -6 ± 1 | 201 ± 8 |  |
| O=C=C=CC(=O)CO | -82 ± 1 | 217 ± 9 | [1,3] hydrogen shift |
| C=C(O)C#CC(=O)O | -134 ± 1 | 234 ± 2 | [1,5] shift of a group |
| O=CC#CC1(O)CO1 | +22 ± 1 | 255 ± 2 |  |
| O=C=C=C1OC1CO | +14 ± 1 | 268 ± 1 |  |
| C=O.O=C=C=C=CO | +96 ± 1 | 290 ± 2 | loss of formaldehyde |

C/C(O)=C/CCl

| product | reaction energy (kJ/mol) | barrier (kJ/mol) | kind |
|---|---|---|---|
| C=CC(C)=O.Cl | +36 ± 2 | 83 ± 2 | loss of hydrogen chloride |
| C=CC(C)(O)Cl | +9 ± 2 | 177 ± 2 | [1,3] shift of a group |
| CC(=O)CCCl | -39 ± 2 | 245 ± 2 | [1,3] hydrogen shift |
| CC(=O)/C=C\Cl.[H][H] | +122 ± 2 | 290 ± 2 | loss of hydrogen |

C1=NC2=C(C1)C2

| product | reaction energy (kJ/mol) | barrier (kJ/mol) | kind |
|---|---|---|---|
| C=C1[C]N=CC1 | -1 ± 9 | 64 ± 2 | ring opening |
| C1=C2CC2=NC1 | +15 ± 2 | 131 ± 2 | [1,5] hydrogen shift |
| C=C1C=CC=N1 | -300 ± 2 | 133 ± 2 |  |

CC1(C)C=C(CO)CN1

| product | reaction energy (kJ/mol) | barrier (kJ/mol) | kind |
|---|---|---|---|
| C=C1CNC(C)(C)C1O | -5 ± 3 | 280 ± 3 | [1,3] shift of a group |
| C=C(C)/C=C(\CN)CO | +54 ± 3 | 283 ± 3 |  |
| CC1(C)CC2(CN1)CO2 | +44 ± 3 | 287 ± 3 |  |
| C=C(CO)CN=C(C)C | +37 ± 3 | 342 ± 3 |  |
| C[C@@]12C[C@@H]1[C@@H](CO)CN2 | +36 ± 3 | 362 ± 3 |  |
| C=NC(C)(C)/C=C/CO | +67 ± 3 | 370 ± 3 |  |
| C=O.CC1(C)C=CCN1 | +88 ± 3 | 382 ± 3 | loss of formaldehyde |
| C.CC1=NCC(CO)=C1 | +24 ± 3 | 399 ± 3 | loss of methane |

CP[C@@H]1[C@H](C)O[C@H]1O

| product | reaction energy (kJ/mol) | barrier (kJ/mol) | kind |
|---|---|---|---|
| CP[C@@H](C=O)[C@H](C)O | -49 ± 2 | 177 ± 2 |  |
| C[C@@H]1O[C@@H](O)CP1C | -95 ± 2 | 326 ± 3 |  |

FC#CC1NS1

| product | reaction energy (kJ/mol) | barrier (kJ/mol) | kind |
|---|---|---|---|
| FC#C/C=[NH+]/[S-] | -21 ± 2 | 104 ± 9 | ring opening |
| FC1=C=CNS1 | -105 ± 2 | 182 ± 2 | [1,3] shift of a group |
| N=C(S)C#CF | -90 ± 2 | 200 ± 9 |  |
| FC1=[C-]C2S[NH+]12 | +215 ± 2 | 220 ± 2 | ring closure (ring of 4) |
| FC1=C2SC2N1 | +40 ± 2 | 301 ± 9 |  |

CC(=O)C[C+](C)C1CC1

| product | reaction energy (kJ/mol) | barrier (kJ/mol) | kind |
|---|---|---|---|
| C=C(CC(C)=[OH+])C1CC1 | +6 ± 2 | 40 ± 2 | [1,5] hydrogen shift |
| C=C(O)C[C+](C)C1CC1 | +33 ± 2 | 302 ± 2 | [1,3] hydrogen shift |

CN(C)C/C(O)=C\[N+](=O)[O-]

| product | reaction energy (kJ/mol) | barrier (kJ/mol) | kind |
|---|---|---|---|
| C[N+](C)=C/C(O)=C\N([O-])O | +61 ± 3 | 179 ± 3 | [1,5] hydrogen shift |
| CN(C)CC(O)=C=[N+]([O-])O | +174 ± 3 | 258 ± 3 | [1,3] hydrogen shift |
| CN(C)C/C(O)=C\ON=O | +25 ± 3 | 288 ± 9 | [1,2] shift of a group |
| CON1C=C(O)CN(C)O1 | +192 ± 3 | 423 ± 9 |  |

NOC1=C(C#CCO)C=C=C1

| product | reaction energy (kJ/mol) | barrier (kJ/mol) | kind |
|---|---|---|---|
| OCC#CC1=CC=CC12NO2 | -245 ± 9 | 232 ± 9 |  |
| NOC1=CC=CC1=C=C=CO | -256 ± 9 | 240 ± 9 | [1,7] hydrogen shift |
| NOC1=CC#CC1=C=CCO | +93 ± 9 | 343 ± 9 | [1,7] hydrogen shift |
| NOC1=C=C=CC1=C=CCO | +110 ± 9 | 450 ± 9 | [1,5] hydrogen shift |

C=CNCCSCOC

| product | reaction energy (kJ/mol) | barrier (kJ/mol) | kind |
|---|---|---|---|
| C=CSCOC.CC=N | +66 ± 3 | 225 ± 3 |  |
| C/C=N/CCSCOC | -23 ± 3 | 279 ± 3 | [1,3] hydrogen shift |
| C=CN.C=CSCOC | +78 ± 3 | 293 ± 3 |  |
| C=CNCCSC.C=O | +35 ± 3 | 336 ± 3 | loss of formaldehyde |
| COC1CCNCCS1 | -65 ± 3 | 448 ± 3 |  |

C=NC1=NC(C)N1

| product | reaction energy (kJ/mol) | barrier (kJ/mol) | kind |
|---|---|---|---|
| C=NC(=N)/N=C/C | -46 ± 2 | 95 ± 2 | ring opening |
| C=NC#N.CC=N | +27 ± 2 | 278 ± 2 | retro-[2+2] cycloaddition |

NC(=O)/C=C(\O)Cc1ccc(Cl)cc1

| product | reaction energy (kJ/mol) | barrier (kJ/mol) | kind |
|---|---|---|---|
| N/C(O)=C/C(=O)Cc1ccc(Cl)cc1 | +25 ± 4 | 30 ± 4 | [1,5] hydrogen shift |
| NC(=O)C/C(O)=C/c1ccc(Cl)cc1 | +28 ± 4 | 355 ± 4 | [1,3] hydrogen shift |